Calculated relative energies of isomers, eV (electronic energies, gas phase; best shapes found; ±0.03 eV)

CB1CC(C)=NC1(C)O  0.00
C=C1CB(C)C(C)(O)N1  0.19
CB(CC(C)=N)C(C)=O  0.21

---

CNCN(N)C=O  0.00
NN1CNCC1O  0.34
NNCNCC=O  0.69

---

CC(=O)N(C)C(O)C=N  0.00
CC(=O)N1C[C@H](N)[C@@H]1O  0.08
C/C(O)=N\CC(N)C=O  0.16

---

CC1=CC(F)=CSC1  0.00
C=C1C=C(F)CSC1  0.06
C=C(F)CC(=C)C=S  0.79
C=C1CS[C@H]2[C@@H](F)[C@@H]12  0.80
FC12C=C(CSC1)C2  1.80

---

CN=C=C1C(C)P1C  0.00
C/C=C1\C(=N\C)P1C  0.07
C=PC(C)C=C=NC  0.09
C=CP(C)C#CNC  0.23
C=NC#CC(C)PC  0.39
C=PC(C)C#CNC  0.66

---

CC(C)[Si](C)(Cl)C#N  0.00
C[C@H]1CC(=N)[Si@@]1(C)Cl  1.31
C[C@H]1CN[C][Si@]1(C)Cl  2.29
C[C@H]1CN[C][Si@@]1(C)Cl  2.29

---

C#CCC(C)C(=O)N=[N+]=[N-]  0.00
C#CCC(C)c1nnno1  0.57
C#C/N=[N+]1\CC(C)C([O-])=N1  0.86
C[C@H]1C=C=CO[C@@H]1N=[N+]=[N-]  1.69

---

[C-]#[N+]/C(C)=C(/C)C(C=O)CC  0.00
CCC(C=O)/C(C)=C1/CC=N1  0.36
C=CN=C=C(C)C(C=O)CC  0.51
CCC(=C/O)/C(C)=C1/CC=N1  0.54
CC[C@H]1C(=O)[C@]1(C)C1=NCC1  1.07

---

CC(C)CC(C)OS(=O)(=O)O  0.00
CC(C)CC(C)[OH+]S(=O)(=O)[O-]  0.57
CC1CC(C)(C)S(=O)(O)(O)O1  1.66
CC(C)C1C(C)OS1(=O)(O)O  1.99

---

CNC/N=C/C(F)(C=S)ON  0.00
CNC/N=C/[C@]1(F)ON[C@H]1S  0.01
CNCN[C@H]1NO[C@@]1(F)C=S  0.16